[3+2] cycloaddition, calculated barrier and reaction energy (gas phase, electronic energies; relative to separate molecules; machine-learned potential)

barrier, reaction energy in kcal/mol
C#Cc1ccc(C(F)(F)F)cc1.O=[O+][O-] | FC(F)(F)c1ccc(C2=COOO2)cc1 | 8.5 ± 1.1 | -62.5 ± 1.1
C#CC1CC1.C=[N+](C)[O-] | CN1CC=C(C2CC2)O1 | 13.7 ± 0.7 | -47.1 ± 0.6
C#Cc1ccc(C)cc1.O=[O+][O-] | Cc1ccc(C2=COOO2)cc1 | 8.1 ± 0.5 | -62.8 ± 0.5
C#CCC(C)=O.C=[N+](C)[O-] | CC(=O)CC1=CCN(C)O1 | 13.2 ± 0.7 | -48.0 ± 0.7
C#Cc1ccc(F)cc1.C#[N+][O-] | Fc1ccc(-c2ccno2)cc1 | 13.6 ± 0.8 | -81.2 ± 0.8
C#CCC#N.C#[N+][O-] | N#CCc1ccno1 | 12.1 ± 0.6 | -82.5 ± 0.6
C#CC1CC1.O=[O+][O-] | C1=C(C2CC2)OOO1 | 7.3 ± 0.3 | -63.4 ± 0.3
C#Cc1ccco1.C=[N+](C)[O-] | CN1CC(c2ccco2)=CO1 | 14.2 ± 0.8 | -48.8 ± 0.8
C#CC=C.C=[N+](C)[O-] | C#CC1CON(C)C1 | 12.0 ± 0.6 | -28.6 ± 0.6
C#Cc1ccco1.C=[N+](C)[O-] | C#CC1=C[C@H]2ON(C)C[C@H]2O1 | 16.8 ± 0.8 | -16.8 ± 0.8